Addition, calculated (gas phase, no zero-point energy; relative to the pair in contact; closed-shell steps only; machine-learned potential)

barrier, reaction energy in kcal/mol
C=[N+]([O-])[O-].CC(=O)CCOO → CC([O-])(CCOO)C[N+](=O)[O-]: 12.9 ± 0.8, 10.0 ± 0.8
C=[N+]([O-])[O-].COC(=O)OC → COC([O-])(C[N+](=O)[O-])OC: 11.3 ± 0.7, -0.1 ± 0.7
CC#C[O-].CO → C/C(=[C-]/O)CO: 75.0 ± 0.2, 16.3 ± 0.3
Fc1ccc(C2=[C-]C2)cc1.O → OC1C[C-]1c1ccc(F)cc1: 19.2 ± 0.8, -8.8 ± 0.8
Fc1ccc(C2=[C-]C2)cc1.O → OC1CC(F)=CC=C1C1=[C-]C1: 82.2 ± 0.8, 25.9 ± 0.8
CC#C[O-].CO → C/C=C(\[O-])OC: 19.0 ± 0.2, -18.8 ± 0.3
CC#C[O-].CO → C/[C-]=C(/O)CO: 73.8 ± 0.2, 26.8 ± 0.3